Partners for C1=C(Oc2ccccc2)C1: lowest calculated barriers found (gas phase, no zero-point energy; relative to separate molecules; ±0.8 kcal/mol)

| partner | products | barrier (kcal/mol) | reaction energy (kcal/mol) |
|---|---|---|---|
| ozone | c1ccc(O[C@]23C[C@H]2OOO3)cc1 | -1 | -79 |
| formonitrile oxide | C1=NO[C@]2(Oc3ccccc3)C[C@H]12 | 8 | -75 |
| phosphaethene | CPC1(Oc2ccccc2)C=C1 | 14 | -34 |
| vinyl alcohol | O=CC[C@H]1C[C@@H]1Oc1ccccc1 | 20 | -59 |
| isoprene | C=CC(=C)CC1(Oc2ccccc2)CC1 | 22 | -51 |
| formic acid | O=COC1(Oc2ccccc2)CC1 | 29 | -43 |
| cyclopentadiene | C1=C[C@H]2[C@@H](C1)[C@@H]1C=C[C@H]2C(OC2=CC2)=C1 | 34 | 3 |
| trimethylamine | C=C(CCN(C)C)Oc1ccccc1 | 37 | -61 |
| pyrrole | C1=CC(C2(Oc3ccccc3)C=C2)CN1 | 42 | -6 |
| pyridine | C1=C[C@H]([C@@H]2C=C2Oc2ccccc2)CN=C1 | 44 | 7 |